Loss of hydrogen, calculated barrier and reaction energy (gas phase, electronic energies; products apart; closed-shell steps only; from a machine-learned potential)

(barrier, reaction energy; kcal/mol)
C[C@@H](N)[C@@H](O)BO → C[C@@H](N)[C@H]1OB1O.[H][H]: 54.3 ± 0.5, 18.6 ± 0.5
CCB(O)CC → CCB1OC1C.[H][H]: 105.2 ± 0.4, 59.2 ± 0.4
CC[C@@H](CBr)[C@H]1[BH2-][NH2+]1 → CC[C@@H](CBr)[C@H]1BN1.[H][H]: 48.4 ± 0.6, 31.0 ± 0.6
C=C(BO)C(C)O → C=C(BO)C(C)=O.[H][H]: 90.1 ± 0.5, 23.2 ± 0.5
C=NC(N)(N)CN → NC1(N)CNC=N1.[H][H]: 78.5 ± 0.5, 9.7 ± 0.5
OCN=C1CC1 → O=CN=C1CC1.[H][H]: 90.2 ± 0.4, 20.0 ± 0.4
COC(CN)C(C)(C)C → COC(C=N)C(C)(C)C.[H][H]: 107.6 ± 0.7, 29.7 ± 0.6
C/N=C/C(S[SiH3])C(C)C → C/N=C/[C@@H]1S[SiH2]C[C@H]1C.[H][H]: 76.1 ± 0.6, 9.6 ± 0.6
[BH3-]N=C=[NH2+] → BN=C=N.[H][H]: 40.0 ± 0.3, 0.7 ± 0.3
C/N=C(\CS)COC → C/N=C(\C=S)COC.[H][H]: 87.0 ± 0.6, 37.3 ± 0.6
N=C=CNN → N#C/C=N\N.[H][H]: 77.6 ± 0.4, -6.2 ± 0.4
C=CC(CCN)=C(C)C → CC1=CCC=C1CCN.[H][H]: 100.2 ± 2.1, 14.4 ± 0.6